Computed reactions and their energies (electronic energies, gas phase; products apart; closed-shell steps only; from a machine-learned potential, ±0.7 kcal/mol)

C[C@@H]1CN[C@H](C)[C@@H](O)N1C
1. CN[C@H](C)CN[C@H](C)C=O; energy change 12.9 kcal/mol
2. CC1=[N+](C)[CH-]C(C)NC1.O; energy change 46.3 kcal/mol  (loss of water)
3. C=CCN[C@H](C)[C@@H](O)NC; energy change 19.7 kcal/mol
4. CCNCC(C)N(C)C=O; energy change -0.2 kcal/mol
5. C=N[C@H](C)[C@@H](O)N(C)CC; energy change 22.1 kcal/mol


O=C1OCNOC1=O
1. O=C1OCNO1.[C-]#[O+]; energy change -2.5 kcal/mol  (loss of carbon monoxide)
2. N=COC(=O)C(=O)O; energy change -37.9 kcal/mol
3. O=C1OCN2OC12O; energy change 10.2 kcal/mol